Lowest calculated barriers found (electronic energies, gas phase; products apart; from a machine-learned potential, ±0.6 kcal/mol)

C=C(C)CS(N)(=O)=O

| product | reaction energy (kcal/mol) | barrier (kcal/mol) |
|---|---|---|
| C=C(C)CS(=N)(=O)O | +25 | 47 |
| C=C(C)C.N=S(=O)=O | +37 | 50 |
| C=C(C)C=S(=O)=O.N | +39 | 66 |
| C=C(C)C=S(N)(=O)O | +46 | 69 |
| CC1COS(=N)(=O)C1 | +19 | 78 |
| CC(C)=CS(N)(=O)=O | +2 | 81 |